Easiest reactions found, calculated (electronic energies, gas phase; reactants and products apart; from a machine-learned potential)

product, barrier, reaction energy (kcal/mol)

CCC1=CCOC(=N)N1
C=CC(=N)CC.N=C=O	36.2 ± 0.7	9.8 ± 0.6  (retro-[4+2] cycloaddition)
CCC1=CCOC(N)=N1	41.9 ± 0.6	-4.4 ± 0.6  ([1,3] hydrogen shift)
CC/C(=C/CO)N=C=N	75.7 ± 0.7	18.7 ± 0.6


N=C1CC1(C=O)N=C=C=S
N=C1CC(N=C=C=S)=CO1	11.4 ± 2.1	-38.2 ± 2.1  ([1,3] shift of a group)
C=C([NH-])C(C=O)=[N+]=C=C=S	20.5 ± 2.1	-1.1 ± 2.1  (ring opening)
O=CC12CC1=[NH+]C([S-])=C=N2	24.9 ± 2.1	13.7 ± 2.1  (ring closure (ring of 6))
N=CCC(=C=O)N=C=C=S	30.1 ± 2.2	-20.6 ± 2.1
N#CC=S.N=C1CC1=C=O	49.4 ± 2.1	-7.9 ± 2.1


CC=C=C/C(C)=C(\N)CF
C/C=C\C=C(\C)C(=N)CF	23.4 ± 0.7	-13.5 ± 0.7  ([1,5] hydrogen shift)
C/C=C/C=C(C)\C(N)=C\F	55.6 ± 0.7	-13.8 ± 0.7  ([1,5] hydrogen shift)


C=N[C@@H]1[C@@H]2C[C@@H]21.CC1NPCO1
C[C@@H]1NP(N(C)[C@@H]2[C@@H]3C[C@@H]32)CO1	34.3 ± 0.8	-26.0 ± 0.8  (addition)